Computed reactions, easiest found (electronic energies, gas phase; products apart; closed-shell steps only)

{
 "reactant": "C=C(O)N1CC1C",
 "reactions_kj_mol": [
  {
   "product": "C=CC/N=C(\\C)O",
   "barrier": 120,
   "reaction_energy": -90,
   "error": 2
  },
  {
   "product": "C=C([O-])[NH+]1CC1C",
   "barrier": 152,
   "reaction_energy": 77,
   "error": 2,
   "type": "[1,3] hydrogen shift"
  },
  {
   "product": "C=C(C)/N=C(\\C)O",
   "barrier": 189,
   "reaction_energy": -121,
   "error": 9
  },
  {
   "product": "C/C=C/N=C(\\C)O",
   "barrier": 204,
   "reaction_energy": -116,
   "error": 9
  },
  {
   "product": "CC1CCC(O)=N1",
   "barrier": 207,
   "reaction_energy": -181,
   "error": 9,
   "type": "[1,3] shift of a group"
  },
  {
   "product": "C=CCNC(=C)O",
   "barrier": 266,
   "reaction_energy": -42,
   "error": 2
  },
  {
   "product": "C/C(O)=[N+]1\\[CH-]C1C",
   "barrier": 273,
   "reaction_energy": 180,
   "error": 2,
   "type": "[1,4] hydrogen shift"
  }
 ]
}


{
 "reactant": "C=C(PO)C(=O)C/C=C/C",
 "reactions_kj_mol": [
  {
   "product": "CC1CCC(=O)/C(=P/O)C1",
   "barrier": 183,
   "reaction_energy": -112,
   "error": 9
  }
 ]
}


{
 "reactant": "COC1=CCOC=C1",
 "reactions_kj_mol": [
  {
   "product": "C=C/C(=C\\C=O)OC",
   "barrier": 82,
   "reaction_energy": -12,
   "error": 1,
   "type": "ring opening"
  },
  {
   "product": "CO[C@@]12C=CO[C@@H]1C2",
   "barrier": 228,
   "reaction_energy": 61,
   "error": 1
  },
  {
   "product": "COC1=CCO[C]C1",
   "barrier": 306,
   "reaction_energy": 194,
   "error": 1,
   "type": "[1,2] hydrogen shift"
  }
 ]
}


{
 "reactant": "CS[C@@H](C)[C@@](C)(O)C(C)=O",
 "reactions_kj_mol": [
  {
   "product": "CS/C(C)=C(\\C)C(C)=O.O",
   "barrier": 293,
   "reaction_energy": 59,
   "error": 3,
   "type": "loss of water"
  },
  {
   "product": "C=C(C(C)=O)C(C)SC.O",
   "barrier": 297,
   "reaction_energy": 65,
   "error": 3,
   "type": "loss of water"
  },
  {
   "product": "C=CC(C)(O)C(C)=O.CS",
   "barrier": 308,
   "reaction_energy": 114,
   "error": 9,
   "type": "loss of methanethiol"
  },
  {
   "product": "C=C(O)[C@](C)(O)[C@H](C)SC",
   "barrier": 313,
   "reaction_energy": 56,
   "error": 3,
   "type": "[1,3] hydrogen shift"
  },
  {
   "product": "CC(=O)C(C)=O.CCSC",
   "barrier": 394,
   "reaction_energy": 65,
   "error": 3
  },
  {
   "product": "C.CSC(C)C(=O)C(C)=O",
   "barrier": 409,
   "reaction_energy": 46,
   "error": 3,
   "type": "loss of methane"
  }
 ]
}


{
 "reactant": "N=C=CC=C(O)O",
 "reactions_kj_mol": [
  {
   "product": "[NH2+]=C=C/C=C(\\[O-])O",
   "barrier": 59,
   "reaction_energy": 11,
   "error": 2,
   "type": "[1,6] hydrogen shift"
  },
  {
   "product": "N=C/C=C\\C(=O)O",
   "barrier": 93,
   "reaction_energy": -125,
   "error": 2,
   "type": "[1,5] hydrogen shift"
  },
  {
   "product": "N=C1CC1C(=O)O",
   "barrier": 146,
   "reaction_energy": -43,
   "error": 2
  },
  {
   "product": "N=C1C=CC1(O)O",
   "barrier": 175,
   "reaction_energy": 17,
   "error": 2,
   "type": "ring closure (ring of 4)"
  },
  {
   "product": "N#C/C=C\\C(O)O",
   "barrier": 191,
   "reaction_energy": -78,
   "error": 2,
   "type": "[1,5] hydrogen shift"
  },
  {
   "product": "N=C=CC=C=O.O",
   "barrier": 206,
   "reaction_energy": 66,
   "error": 2,
   "type": "loss of water"
  }
 ]
}


{
 "reactant": "CP[C@@H]1[C@@H](N)[C@@]1(C)CSN",
 "reactions_kj_mol": [
  {
   "product": "C=C(C)[C@H](N)[C@@H](PC)SN",
   "barrier": 225,
   "reaction_energy": -10,
   "error": 3
  },
  {
   "product": "CPCC(C)(C=N)CSN",
   "barrier": 238,
   "reaction_energy": -34,
   "error": 9
  },
  {
   "product": "CP[C@@H]1[C@@H](N)C1(C)C.N=S",
   "barrier": 431,
   "reaction_energy": 168,
   "error": 9
  }
 ]
}